Easiest computed reactions found for C=CCCN, by partner (gas phase, no zero-point energy; relative to separate molecules; from a machine-learned potential, ±0.7 kcal/mol)

| partner | products | barrier (kcal/mol) | reaction energy (kcal/mol) |
|---|---|---|---|
| 1,3-butadiene | NCCC1CC=CCC1 | 24 | -42 |
| imidazole | NCC[C@@H]1C[C@@H]2C=N[C@H]1N2 | 31 | -5 |
| phenol | NCC[C@@H]1C[C@]2(O)C=C[C@H]1C=C2 | 36 | +4 |
| isoprene | C=C(C)C(C)C/C=C/CN | 37 | -22 |
| hydrogen fluoride | CC(F)CCN | 43 | -17 |
| methanol | COC(C)CCN | 50 | -19 |